Lowest calculated barriers found (gas phase, no zero-point energy; products in contact; closed-shell steps only)

# NNC#CCl
→ N=[NH+]/[C-]=C/Cl: reaction energy 0.31 ± 0.02 eV, Ea = 2.34 ± 0.02 eV
→ N/N=C\[C]Cl: reaction energy 0.91 ± 0.09 eV, Ea = 2.99 ± 0.02 eV
# CC1(C)OC=C(N)C1(N)Cl
→ CC1(C)OC=C(N)C1=[NH2+].[Cl-]: reaction energy -0.21 ± 0.03 eV, Ea = 0.26 ± 0.03 eV
→ CC1(C)[NH2+]C1(Cl)/C(N)=C\[O-]: reaction energy 2.34 ± 0.03 eV, Ea = 2.68 ± 0.03 eV
→ C=C(C)[C@@](N)(Cl)[C@@H](N)C=O: reaction energy 0.31 ± 0.03 eV, Ea = 2.94 ± 0.03 eV
→ CC1(C)OC[C@@]2(N)N[C@@]12Cl: reaction energy 0.67 ± 0.03 eV, Ea = 3.21 ± 0.03 eV